Calculated reactions, lowest barriers found (electronic energies, gas phase; products apart; closed-shell steps only; from a machine-learned potential)

C=C(S)CO/C=C\CN
- C=C(S)CC(C=O)CN: Ea = 132 ± 3 kJ/mol, reaction energy -68 ± 3 kJ/mol
- NCCC1CC(=S)CO1: Ea = 167 ± 3 kJ/mol, reaction energy -89 ± 3 kJ/mol

---

C=COCC(=C)CCO
- C=C(CCO)CCC=O: Ea = 144 ± 2 kJ/mol, reaction energy -62 ± 2 kJ/mol
- C=COCC(=C)C.C=O: Ea = 196 ± 2 kJ/mol, reaction energy 81 ± 2 kJ/mol
- C=C(C)CCO.C=C=O: Ea = 226 ± 2 kJ/mol, reaction energy 16 ± 2 kJ/mol
- OCCC1=COCCC1: Ea = 298 ± 2 kJ/mol, reaction energy -92 ± 2 kJ/mol
- C=COCC1CCOC1: Ea = 338 ± 2 kJ/mol, reaction energy -23 ± 2 kJ/mol

---

CP1CCC(O)CO1
- CP1CCC(CO)O1: Ea = 248 ± 3 kJ/mol, reaction energy 0 ± 2 kJ/mol
- CP1CC=CCO1.O: Ea = 311 ± 2 kJ/mol, reaction energy 63 ± 2 kJ/mol
- CP1CCC=CO1.O: Ea = 317 ± 2 kJ/mol, reaction energy 42 ± 2 kJ/mol
- C/P=C\CC(O)CO: Ea = 320 ± 2 kJ/mol, reaction energy 132 ± 2 kJ/mol
- CCP(C)OCC=O: Ea = 387 ± 2 kJ/mol, reaction energy 54 ± 2 kJ/mol
- COP(C)CCC=O: Ea = 393 ± 2 kJ/mol, reaction energy 52 ± 2 kJ/mol

---

CC1(C#CCBr)CO1
- CC1=C=C(CBr)OC1: Ea = 246 ± 3 kJ/mol, reaction energy 39 ± 2 kJ/mol
- C=C(C#CCBr)CO: Ea = 250 ± 2 kJ/mol, reaction energy -46 ± 2 kJ/mol
- CC(=C=C=CBr)CO: Ea = 258 ± 2 kJ/mol, reaction energy -15 ± 2 kJ/mol

---

C=CCOC=C
- C=CCCC=O: Ea = 132 ± 1 kJ/mol, reaction energy -73 ± 1 kJ/mol
- C=C=O.C=CC: Ea = 214 ± 1 kJ/mol, reaction energy 13 ± 1 kJ/mol
- C=C[CH-]/[O+]=C\C: Ea = 233 ± 1 kJ/mol, reaction energy 151 ± 1 kJ/mol
- C=C=C.CC=O: Ea = 250 ± 1 kJ/mol, reaction energy 68 ± 1 kJ/mol
- C1=COCCC1: Ea = 293 ± 1 kJ/mol, reaction energy -96 ± 1 kJ/mol
- CC1C=COC1: Ea = 385 ± 1 kJ/mol, reaction energy -81 ± 1 kJ/mol
- C=C1OCC1C: Ea = 415 ± 1 kJ/mol, reaction energy -17 ± 1 kJ/mol

---

C/N=C(\N)C(=S)C(=C=O)CF
- C/N=C1\NC1(S)C(=C=O)CF: Ea = 231 ± 3 kJ/mol, reaction energy 166 ± 3 kJ/mol